Calculated reactions, lowest barriers found (gas phase, no zero-point energy; products apart; closed-shell steps only; from a machine-learned potential)

# CN1CC2CN2C1(C)C
  CC1=NC(C)(C)N(C)C1   barrier 2.52 ± 0.09 eV, reaction energy -0.95 ± 0.03 eV
  C=C1CN(C)C(C)(C)N1   barrier 2.60 ± 0.03 eV, reaction energy -0.51 ± 0.03 eV
  C/N=C/CCN=C(C)C   barrier 3.54 ± 0.03 eV, reaction energy -0.31 ± 0.03 eV

---

# CC[C@]12CC[C@H](O1)[C@@H](C)O2
  CCC1=CC[C@@H]([C@@H](C)O)O1   barrier 2.55 ± 0.02 eV, reaction energy 0.32 ± 0.02 eV
  C/C=C1\CC[C@@H]([C@@H](C)O)O1   barrier 2.68 ± 0.02 eV, reaction energy 0.40 ± 0.02 eV
  CC[C@@]1(O)CC=C[C@@H](C)O1   barrier 3.42 ± 0.02 eV, reaction energy 0.12 ± 0.02 eV

---

# CC[C@H]1NC(C)(C)[C@H]1O
  CCCNC(C)(C)C=O   barrier 2.92 ± 0.09 eV, reaction energy -0.35 ± 0.03 eV
  C=C(C)NC(CC)CO   barrier 3.06 ± 0.09 eV, reaction energy -0.12 ± 0.03 eV
  CCC(C=O)NC(C)C   barrier 3.44 ± 0.03 eV, reaction energy -0.38 ± 0.03 eV
  CCC1[NH2+]C(C)(C)[C-]1O   barrier 3.75 ± 0.03 eV, reaction energy 2.74 ± 0.03 eV

---

# N/C(CBr)=N/OCN=C1CC1
  C=C(C)/N=C/O/N=C(/N)CBr   barrier 2.13 ± 0.09 eV, reaction energy -1.21 ± 0.03 eV
  C=NC(=C)CO/N=C(/N)CBr   barrier 2.22 ± 0.03 eV, reaction energy -0.62 ± 0.03 eV
  NC1(CBr)NOCN1C1=CC1   barrier 2.28 ± 0.04 eV, reaction energy 0.81 ± 0.03 eV
  N=C(CBr)NOCN=C1CC1   barrier 2.35 ± 0.03 eV, reaction energy 0.38 ± 0.03 eV
  C=C(C)/N=C\O/N=C(/N)CBr   barrier 2.37 ± 0.03 eV, reaction energy -1.20 ± 0.03 eV
  C=NC1=CC1.N/C(CBr)=N/O   barrier 3.18 ± 0.03 eV, reaction energy 1.47 ± 0.03 eV

---

# C=CCOC(F)Br
  C=CCBr.O=CF   barrier 1.62 ± 0.02 eV, reaction energy -0.17 ± 0.02 eV
  C=CC.O=C(F)Br   barrier 1.95 ± 0.02 eV, reaction energy -0.14 ± 0.02 eV
  F[C@H]1C[C@H](Br)CO1   barrier 2.28 ± 0.03 eV, reaction energy -0.96 ± 0.02 eV
  C=CCF.O=CBr   barrier 2.59 ± 0.02 eV, reaction energy 0.34 ± 0.02 eV
  C[C@H]1CO[C@@]1(F)Br   barrier 2.97 ± 0.09 eV, reaction energy -0.24 ± 0.02 eV
  C=C=C.OC(F)Br   barrier 3.38 ± 0.02 eV, reaction energy 1.08 ± 0.02 eV

---

# C=C/C=C\C=C\C(=O)O
  O=C(O)C1C=CC=CC1   barrier 1.34 ± 0.02 eV, reaction energy -0.59 ± 0.02 eV

---

# CSC(C)(F)C(C)=O
  C/C(O)=C(\C)F.C=S   barrier 2.13 ± 0.02 eV, reaction energy 1.57 ± 0.02 eV
  C=C(SC)C(C)=O.F   barrier 2.36 ± 0.02 eV, reaction energy 0.61 ± 0.02 eV
  C=C(O)C(C)(F)SC   barrier 3.03 ± 0.02 eV, reaction energy 0.39 ± 0.02 eV
  CC(=O)C(C)=S.CF   barrier 3.59 ± 0.03 eV, reaction energy 1.00 ± 0.02 eV
  C[C@]1(O)CS[C@]1(C)F   barrier 3.61 ± 0.02 eV, reaction energy 0.17 ± 0.02 eV

---

# N\C=C/C=C/C=C\Br
  N=C/C=C\C/C=C\Br   barrier 1.49 ± 0.02 eV, reaction energy 0.31 ± 0.02 eV
  N/C=C\[C@H]1C=C[C@H]1Br   barrier 1.99 ± 0.02 eV, reaction energy 0.70 ± 0.02 eV
  N[C@H]1C=C[C@H]1/C=C\Br   barrier 2.18 ± 0.02 eV, reaction energy 0.95 ± 0.02 eV
  NC=C=C/C=C/CBr   barrier 4.37 ± 0.03 eV, reaction energy 0.79 ± 0.02 eV